Calculated reaction energies (gas phase, no zero-point energy; reactants and products apart; closed-shell steps only; ±0.7 kcal/mol)

CSC1=NOCC2(CC2)C1=N

| product | reaction energy (kcal/mol) |
|---|---|
| CSC(=N)C(=N)C1(C=O)CC1 | -28.7 |
| C=CC1CON=C(SC)C1=N | -1.6 |
| CCC12CON=C(SC)C1=N2 | 36.1 |


CC(=O)OC(F)(F)F

| product | reaction energy (kcal/mol) |
|---|---|
| CC(=O)F.O=C(F)F | 7.7 |
| C=C=O.F.O=C(F)F | 39.4 |
| C=C(O)OC(F)(F)F | 24.6 |


CC(=O)CO.c1c[nH]cn1

| product | reaction energy (kcal/mol) |
|---|---|
| C[C@](O)(CO)[C@H]1C=NC=N1 | 3.0 |
| CC(O)(CO)n1ccnc1 | -9.4 |
| CC(=O)[C@H](O)[C@@H]1N=CCN1 | 2.1 |
| CC(=O)COC1CNC=N1 | 4.9 |